Computed reactions and their energies (gas phase, electronic energies; reactants and products apart; closed-shell steps only; machine-learned potential)

**OC1(OC[SiH3])CBCC1**

| product | reaction energy (kcal/mol) |
|---|---|
| O=C1CBCC1.OC[SiH3] | +12.8 ± 0.6 |
| CCC1(OC[SiH3])CBO1 | -15.7 ± 0.6 |
| OC1=CBCC1.OC[SiH3] | +10.1 ± 0.6 |
| O.[SiH3]COC1=CBCC1 | +5.6 ± 0.6 |
| C[BH-]1CC/C(=[O+]/C[SiH3])O1 | -17.3 ± 0.6 |
| CCBCC(=O)OC[SiH3] | -9.1 ± 0.6 |

* * *

**[BH3-]/[O+]=C\CCCO**

| product | reaction energy (kcal/mol) |
|---|---|
| BO/C=C/CCO.[H][H] | -2.2 ± 0.5 |

* * *

**CNCC#CC(C)N**

| product | reaction energy (kcal/mol) |
|---|---|
| C=C=CC(C)N.C=N | +14.7 ± 0.6 |
| CNC=C=[C-]C(C)[NH3+] | +55.8 ± 0.6 |
| C#CCNC.CC=N | +19.7 ± 0.6 |
| C=CC#CCNC.N | +13.3 ± 0.6 |
| C#CC(C)N.C=NC | +20.3 ± 0.6 |
| CNC/C=C1/NC1C | +5.7 ± 0.6 |

* * *

**C[C@@H](N)[C@@H](F)[C@@H](C=S)CN**

| product | reaction energy (kcal/mol) |
|---|---|
| C=N.C[C@@H](N)[C@@H](F)/C=C/S | +23.0 ± 0.7 |
| C[C@@H](N)[C@@H](F)[C@@H]1CN[C@H]1S | +5.5 ± 0.7 |
| CC(N)/C=C(\C=S)CN.F | +8.7 ± 0.7 |
| C=C[C@@H](F)[C@@H](C=S)CN.N | +17.6 ± 0.7 |

* * *

**N/N=C1\CN=N\C1=N\N**

| product | reaction energy (kcal/mol) |
|---|---|
| N=NC1=C(NN)CN=N1 | +10.9 ± 0.6 |
| C=C(C#[N+]N)[N-]N.N#N | +31.1 ± 2.1 |
| N/N=C1\C=NN=C1NN | +0.5 ± 0.6 |
| N=NC1=NNC/C1=N\N | +10.4 ± 0.6 |

* * *

**CC[C@@H](C)[C@](C)(CC)CN**

| product | reaction energy (kcal/mol) |
|---|---|
| C=N.CC[C@@H](C)[C@H](C)CC | +20.2 ± 0.7 |

* * *

**CNC(C=O)(OC)SN**

| product | reaction energy (kcal/mol) |
|---|---|
| CN[C@@]1(OC)SN[C@H]1O | +8.9 ± 0.7 |
| C=O.CN/C(=C\O)SN | +16.6 ± 0.6 |
| C=N.CO/C(=C\O)SN | +26.0 ± 0.6 |

* * *

**C=C1N=CC(Cl)=N1.CC(=C=N)CBr**

| product | reaction energy (kcal/mol) |
|---|---|
| C[C@@]1(CBr)[C]N[C@]2(C1)N=CC(Cl)=N2 | -9.4 ± 0.9 |
| C=C1N=CC(Cl)=[N+]1/C([NH-])=C(\C)CBr | +4.1 ± 2.2 |

* * *

**C=C1NC[C@@H](N)[C@H]1CC**

| product | reaction energy (kcal/mol) |
|---|---|
| CC/C=C(\C)NCC=N | +14.0 ± 0.6 |
| C=C.CC1=CC(N)CN1 | +25.7 ± 0.6 |
| C=C1NC=CC1CC.N | +12.5 ± 0.6 |
| [CH-]=C1[NH2+]C[C@@H](N)[C@H]1CC | +70.9 ± 0.6 |

* * *

**CC1(Cl)CNCN1[SiH3]**

| product | reaction energy (kcal/mol) |
|---|---|
| C=C1CNCN1[SiH3].Cl | +19.7 ± 0.6 |
| CC1(Cl)CNC=N1.[SiH4] | +29.8 ± 0.6 |
| C=NCC(C)(Cl)N[SiH3] | +8.2 ± 0.6 |

* * *

**C[C@@H]1[C@H](F)N[C@]1(C)F**

| product | reaction energy (kcal/mol) |
|---|---|
| CC1=N[C@@H](F)[C@H]1C.F | +17.4 ± 0.6 |
| C=C1N[C@@H](F)[C@H]1C.F | +19.9 ± 0.6 |
| C[C@@H]1C=N[C@]1(C)F.F | +19.0 ± 0.6 |
| C/C=C(/C)F.N=CF | +17.7 ± 0.6 |
| C/C=C\F.CC(=N)F | +16.0 ± 0.6 |

* * *

**CC#CC(N)(S)CC**

| product | reaction energy (kcal/mol) |
|---|---|
| CC#CC([NH3+])([S-])CC | +20.3 ± 0.6 |
| CC#CC(=N)CC.S | +11.3 ± 0.6 |
| CCC(N)=C=C(C)S | -3.6 ± 0.6 |
| C/C=C1/SC1(N)CC | -14.1 ± 0.6 |
| CC.CC#CC(N)=S | +3.2 ± 0.6 |